Loss of ketene, calculated (electronic energies, gas phase; products apart; closed-shell steps only; from a machine-learned potential, ±0.02 eV)

reaction energy, barrier in eV
C=C(O)C(O)/C(C)=N\N → C/C(=C\O)[N-][NH3+].C=C=O: 2.77, 2.53
CC(=O)CC[Si](C)(C)Cl → C=C=O.CC[Si](C)(C)Cl: 1.27, 3.98
C=C1O[C@@H]2C[C@]2(N)O1 → C=C(N)C=O.C=C=O: -0.13, 2.20
CC/C(C)=C\COC(C)=O → C=C=O.CC/C(C)=C\CO: 1.79, 3.40
C=COC(N)C(=C)C → C=C=O.CC(C)=CN: 0.25, 1.77
C=C1O[C@@H]2C[C@]2(N)O1 → C=C=O.C=CC(N)=O: -0.67, 1.68
C=C1OCOC1(C)C(C)=O → C=C=O.CC1=C(C)OCO1: 1.23, 2.59